Calculated reactions and barriers (gas phase, no zero-point energy; products apart; machine-learned potential)

reactant: C[C@@H]1[NH:1][C@@:2]1(C=C=O)[NH2:3]
product: CC([NH2:1])[C:2](C=C=O)=[NH:3]
bonds: broken N1-C2, N3-H4; formed N1-H4
reaction energy: -19 ± 1 kcal/mol
barrier: 44 ± 2 kcal/mol

reactant: C[C@@H:1]1[NH:2][C@:3]1(N)C=C=O
product: C[CH2:1]/[N:2]=[C:3](/N)C=C=O
bonds: broken C1-C3, N2-H4; formed C1-H4
reaction energy: -20 ± 1 kcal/mol
barrier: 67 ± 1 kcal/mol

reactant: N[C@]1(C=C=O)[C@@H:2]([CH3:1])[NH:3]1
product: NC(C=C=O)([CH:2]=[CH2:1])[NH2:3]
bonds: broken C1-H4, C2-N3; formed N3-H4
reaction energy: -7 ± 1 kcal/mol
barrier: 72 ± 1 kcal/mol

reactant: C[C@H]1N[C@@]1([NH2:1])[CH:2]=[C:3]=O
product: C[C@H]1N[C@]12[NH:1][C:3](=O)[CH2:2]2
bonds: broken N1-H4; formed N1-C3, C2-H4
reaction energy: -11 ± 1 kcal/mol
barrier: 75 ± 1 kcal/mol

reactant: N/[N:4]=[CH:3]/C(=[CH2:1])[NH2:2]
product: N[NH:4][CH:3]1C(=[NH:2])[CH2:1]1
bonds: broken N2-H5; formed C1-C3, N4-H5
reaction energy: 37 ± 1 kcal/mol
barrier: 49 ± 1 kcal/mol

reactant: NC(/C=[N:2]/N)=[CH2:1]
product: NC1=C[N:2](N)[CH2:1]1
bonds: formed C1-N2
reaction energy: 30 ± 1 kcal/mol
barrier: 50 ± 1 kcal/mol

reactant: C=C(N)/[CH:1]=[N:2]/[NH2:3]
product: C=C(N)[C:1]#[N:2].[NH3:3]
bonds: broken C1-H4, N2-N3; formed N3-H4
reaction energy: -13 ± 1 kcal/mol
barrier: 62 ± 1 kcal/mol

reactant: N/N=C/C(=[CH2:1])[NH2:2]
product: N/N=C/C([CH3:1])=[NH:2]
bonds: broken N2-H3; formed C1-H3
reaction energy: -2 ± 1 kcal/mol
barrier: 68 ± 1 kcal/mol

reactant: C=C(N)/[CH:1]=N/[NH2:2]
product: C=C(N)[CH2:1]N=[NH:2]
bonds: broken N2-H3; formed C1-H3
reaction energy: 10 ± 1 kcal/mol
barrier: 73 ± 1 kcal/mol

reactant: CC[O:1][C:2]1(CC)[O:3][PH:4]1
product: CC[O:1][PH:4][C:2](CC)=[O:3]
bonds: broken O1-C2, O3-P4; formed O1-P4
reaction energy: -18 ± 1 kcal/mol
barrier: 50 ± 1 kcal/mol

reactant: CC[O:1][C:2]1(CC)O[PH:3]1
product: CC[C:2]1=[P:3]O1.CC[OH:1]
bonds: broken O1-C2, P3-H4; formed O1-H4
reaction energy: 36 ± 1 kcal/mol
barrier: 55 ± 1 kcal/mol

reactant: CC[O:1][C:2]1([CH2:3]C)OP1
product: C/[CH:3]=[C:2]1\OP1.CC[OH:1]
bonds: broken O1-C2, C3-H4; formed O1-H4
reaction energy: 28 ± 1 kcal/mol
barrier: 78 ± 1 kcal/mol

reactant: CC(=C=[C:2]1CC[O:3]1)[OH:1]
product: CC(C#[C:2]CC[OH:3])=[O:1]
bonds: broken O1-H4, C2-O3; formed O3-H4
reaction energy: -18 ± 1 kcal/mol
barrier: 35 ± 1 kcal/mol

reactant: CC([OH:1])=[C:2]=C1CCO1
product: CC(=[O:1])/[CH:2]=C1\CCO1
bonds: broken O1-H3; formed C2-H3
reaction energy: -30 ± 1 kcal/mol
barrier: 37 ± 1 kcal/mol

reactant: OC(=C=[C:2]1CC[O:3]1)[CH3:1]
product: OC(C#[C:2]CC[OH:3])=[CH2:1]
bonds: broken C1-H4, C2-O3; formed O3-H4
reaction energy: -8 ± 1 kcal/mol
barrier: 55 ± 1 kcal/mol

reactant: CC(O)=C=[C:1]1[CH2:2][CH2:3][O:4]1
product: CC(O)=C=[C:1]=[O:4].[CH2:2]=[CH2:3]
bonds: broken C1-C2, C3-O4
reaction energy: -3 ± 1 kcal/mol
barrier: 58 ± 1 kcal/mol

reactant: CC(=C=[C:2]1OC[CH2:3]1)[OH:1]
product: CC(C#[C:2]OC[CH3:3])=[O:1]
bonds: broken O1-H4, C2-C3; formed C3-H4
reaction energy: -4 ± 1 kcal/mol
barrier: 59 ± 1 kcal/mol

reactant: OC(=C=[C:2]1OC[CH2:3]1)[CH3:1]
product: OC(C#[C:2]OC[CH3:3])=[CH2:1]
bonds: broken C1-H4, C2-C3; formed C3-H4
reaction energy: 8 ± 1 kcal/mol
barrier: 73 ± 1 kcal/mol